Computed reactions, easiest found (gas phase, electronic energies; products apart; closed-shell steps only)

C[Si](C)(C)/C=C/C#N

| product | barrier (kcal/mol) | reaction energy (kcal/mol) |
|---|---|---|
| C=CC#N.C=[Si](C)C | 92.1 ± 0.6 | 55.1 ± 0.6 |
| C[Si]1(C)CC1C=C=N | 96.8 ± 0.6 | 46.5 ± 0.6 |
| C.C[Si](C)=C=CC#N | 98.3 ± 0.6 | 58.5 ± 0.6 |
| C#C[Si](C)(C)C.C#N | 105.4 ± 0.6 | 35.0 ± 0.6 |
| C#C[Si](C)(C)C.[C-]#[NH+] | 105.8 ± 0.6 | 50.2 ± 0.6 |
| C[Si](C)(C)C=C=C=N | 110.1 ± 0.6 | 38.9 ± 0.6 |
| C[Si](C)(C)C1=CC1=N | 110.7 ± 0.6 | 43.6 ± 0.6 |


C=CC/C=C/C#N

| product | barrier (kcal/mol) | reaction energy (kcal/mol) |
|---|---|---|
| C=C[C@H]1C[C@H]1C#N | 60.2 ± 0.5 | 5.5 ± 0.5 |


N#C/C=C\Oc1ccccc1

| product | barrier (kcal/mol) | reaction energy (kcal/mol) |
|---|---|---|
| N=C=C=COc1ccccc1 | 107.1 ± 0.8 | 37.1 ± 0.8 |


N#C/C=C\S

| product | barrier (kcal/mol) | reaction energy (kcal/mol) |
|---|---|---|
| N=C=CC=S | 37.8 ± 0.4 | 20.9 ± 0.3 |
| N#CCC=S | 64.3 ± 0.3 | 5.1 ± 0.3 |


N#C/C=C/Br

| product | barrier (kcal/mol) | reaction energy (kcal/mol) |
|---|---|---|
| [C-]#[N+]/C=C/Br | 59.9 ± 0.3 | 23.5 ± 0.4 |
| Br.C#CC#N | 81.3 ± 0.4 | 32.9 ± 0.4 |
| N=C1C=C1Br | 101.2 ± 0.4 | 48.2 ± 0.3 |
| N=C=C=CBr | 107.0 ± 0.4 | 36.8 ± 0.3 |


N#C/C=C\c1ccco1

| product | barrier (kcal/mol) | reaction energy (kcal/mol) |
|---|---|---|
| C1=CC=C2OC=CC2N=1 | 90.3 ± 2.1 | 68.7 ± 0.6 |